Calculated reactions, lowest barriers found (electronic energies, gas phase; products apart; closed-shell steps only)

Reactant: CC1(C)N=CCO1
Product: CC(C)=NCC=O
Barrier: 58.9 ± 0.5 kcal/mol
Reaction energy: 8.1 ± 0.5 kcal/mol

Reactant: CC1(C)N=CCO1
Product: C=C(C)/N=C\CO
Barrier: 60.1 ± 0.5 kcal/mol
Reaction energy: 20.2 ± 0.5 kcal/mol

Reactant: CC1(C)N=CCO1
Product: CC(C)=NC1CO1
Barrier: 63.0 ± 0.5 kcal/mol
Reaction energy: 26.9 ± 0.5 kcal/mol

Reactant: CC1(C)N=CCO1
Product: C.Cc1ncco1
Barrier: 70.2 ± 0.5 kcal/mol
Reaction energy: 0.2 ± 0.5 kcal/mol

Reactant: CC1(C)N=CCO1
Product: CC(C)=N/C=C\O
Barrier: 76.1 ± 0.5 kcal/mol
Reaction energy: 6.8 ± 0.5 kcal/mol

---

Reactant: C#CC(S)(CP)CNC
Product: C=C=C(S)CP.C=NC
Barrier: 46.1 ± 0.6 kcal/mol
Reaction energy: 17.1 ± 0.6 kcal/mol

Reactant: C#CC(S)(CP)CNC
Product: CNCC12CPC[C-]1[SH+]2
Barrier: 52.9 ± 2.1 kcal/mol
Reaction energy: 13.9 ± 0.7 kcal/mol

Reactant: C#CC(S)(CP)CNC
Product: C=C1SC1(CP)CNC
Barrier: 60.7 ± 0.6 kcal/mol
Reaction energy: -12.9 ± 0.6 kcal/mol

Reactant: C#CC(S)(CP)CNC
Product: PCC12CNCC[C-]1[SH+]2
Barrier: 72.1 ± 2.1 kcal/mol
Reaction energy: 24.8 ± 0.6 kcal/mol

Reactant: C#CC(S)(CP)CNC
Product: C#CC(=S)CP.CNC
Barrier: 73.1 ± 0.6 kcal/mol
Reaction energy: 19.1 ± 0.6 kcal/mol

Reactant: C#CC(S)(CP)CNC
Product: C#CC(C)(CNC)SP
Barrier: 81.3 ± 0.6 kcal/mol
Reaction energy: -11.3 ± 0.6 kcal/mol

---

Reactant: CC1=C([C@](C)(O)SO)[C@H]1[SiH3]
Product: CC1C([SiH3])C12S(=O)C2(C)O
Barrier: 38.1 ± 0.8 kcal/mol
Reaction energy: -18.6 ± 0.7 kcal/mol

Reactant: CC1=C([C@](C)(O)SO)[C@H]1[SiH3]
Product: CC(=O)C1=C(C)C1[SiH3].OS
Barrier: 48.3 ± 0.7 kcal/mol
Reaction energy: 14.8 ± 0.7 kcal/mol

Reactant: CC1=C([C@](C)(O)SO)[C@H]1[SiH3]
Product: CC1=CC/1=C(\C)SO.O[SiH3]
Barrier: 48.7 ± 0.7 kcal/mol
Reaction energy: -6.2 ± 0.7 kcal/mol

Reactant: CC1=C([C@](C)(O)SO)[C@H]1[SiH3]
Product: C=C(O)C1=C(C)C1[SiH3].OS
Barrier: 50.5 ± 2.1 kcal/mol
Reaction energy: 23.7 ± 0.7 kcal/mol

Reactant: CC1=C([C@](C)(O)SO)[C@H]1[SiH3]
Product: C.CC1=C(C(=O)SO)C1[SiH3]
Barrier: 88.0 ± 0.7 kcal/mol
Reaction energy: 1.2 ± 0.7 kcal/mol

---

Reactant: C/C=C(\C)C1CCSS1
Product: CC/C(C)=C\CC=S=S
Barrier: 55.3 ± 0.6 kcal/mol
Reaction energy: 20.1 ± 0.6 kcal/mol

Reactant: C/C=C(\C)C1CCSS1
Product: C=CC(SS)/C(C)=C/C
Barrier: 71.4 ± 2.1 kcal/mol
Reaction energy: 16.8 ± 0.6 kcal/mol

Reactant: C/C=C(\C)C1CCSS1
Product: C/C=C(\C)C(=S)CCS
Barrier: 71.5 ± 2.1 kcal/mol
Reaction energy: 14.0 ± 0.6 kcal/mol

---

Reactant: CCC#CC(F)Br
Product: CCC(Br)=C=CF
Barrier: 46.3 ± 0.5 kcal/mol
Reaction energy: 0.5 ± 0.5 kcal/mol

Reactant: CCC#CC(F)Br
Product: Br.CC=C=C=CF
Barrier: 51.2 ± 0.5 kcal/mol
Reaction energy: 26.2 ± 0.5 kcal/mol

Reactant: CCC#CC(F)Br
Product: CC=C=C=CBr.F
Barrier: 72.4 ± 0.5 kcal/mol
Reaction energy: 16.9 ± 0.5 kcal/mol

Reactant: CCC#CC(F)Br
Product: CCC1=C(F)C1Br
Barrier: 77.6 ± 2.1 kcal/mol
Reaction energy: 15.6 ± 0.5 kcal/mol

---

Reactant: OC=C=NN(Br)OCl
Product: Cl.N#CC=O.O=NBr
Barrier: 7.3 ± 0.6 kcal/mol
Reaction energy: -75.7 ± 0.6 kcal/mol